Isomers, calculated energies in kcal/mol (gas phase, no zero-point energy; best shapes found)

C[C@]12C[C@@H]3C[C@H]1[C@H]2C=C3Br  0.0
C=C=C(Br)[C@H]1C=C[C@H](C)C1  31.6 ± 0.7
C[C@@H]1C[C@@H]2C[C@H]1C=C=C2Br  46.5 ± 0.7
C[C@H]1C=C=C=C(Br)[C@@H](C)C1  103.0 ± 0.9

C#C/C(C)=C\C=O  0.0
C#C/C(C)=C/C=O  1.9 ± 0.3
C#CC1(C)C=CO1  30.1 ± 0.3